Calculated reaction energies (electronic energies, gas phase; relative to separate molecules; products apart, ions in contact; closed-shell steps only; machine-learned potential, ±0.7 kcal/mol)

product, reaction energy (kcal/mol)

Reactions of N#CC1NCS1.OC/C=C/NO
N=C([C@H](/C=N\O)CO)[C@@H]1NCS1	-24.9
N=C([C@H](/C=C\O)NO)[C@@H]1NCS1	-17.6
N=C([C@H](/C=C/O)NO)[C@@H]1NCS1	-13.6
OCCC(N=C=C1NCS1)NO	4.1
N=C[C@H](CO)/N=C(\O)[C@@H]1NCS1	-59.1


Reactions of BO.CC(=O)CCC(=O)OO
CC(=O)CCC(=O)O.OBO	-110.8
C[C@H]1CC[C@](OO)(OBO)O1	-40.8
CC(=O)CCC=O.OBOO	-20.6


Reactions of C/C(Cl)=C(/C=O)OCN
C/C(Cl)=C(\O)C=O.C=N	11.8
C=N.CC(Cl)C(=O)C=O	13.1
C/C(Cl)=C1\OCNC1O	-5.1
C=C=C(C=O)OCN.Cl	34.6


Reactions of O=C(C[N+](=O)[O-])OO.[SiH4]
O=C(CN(O)O[SiH3])OO	-37.6
O=C(C[NH+]([O-])O[SiH3])OO	-23.9


Reactions of CCCC1CCN1
C=C.CCCC=N	12.3
CC/C=C/CCN	-8.3
C1=NCC1.CCC	20.4


Reactions of CP(C)CC(=O)OO
C=C(OO)OP(C)C	22.3
CP(C)/C=C(\O)OO	25.2
CP1CC(O)(OO)C1	23.4


Reactions of C=C=NC(C)(C#CC)SC
CSC(C)=C=C(C)CC#N	-35.1
C=C(C#CC)SC.CC#N	-11.7
C=C/N=C(/C)C#CC.C=S	12.4


Reactions of CNS[C@]1(CF)CCN[C@@H]1Br
CNSC1(CF)C=[NH+]CC1.[Br-]	4.6
CNS[C@]1(F)CCCN[C@@H]1Br	-3.2
C=C[C@@](CF)(SNC)[C@H](N)Br	12.6